Calculated reactions (gas phase, no zero-point energy; machine-learned potential)

{
 "reactant": "CC[C@@]1(F)NC[C@@H]1CCO",
 "reactions_ev": [
  {
   "product": "CCC1=NCC1CCO.F",
   "barrier": 1.65,
   "error": 0.03,
   "type": "loss of hydrogen fluoride"
  },
  {
   "product": "C/C=C1/NCC1CCO.F",
   "barrier": 1.73,
   "error": 0.03,
   "type": "loss of hydrogen fluoride"
  },
  {
   "product": "C=C[C@H]1CN[C@]1(F)CC.O",
   "barrier": 3.12,
   "error": 0.03,
   "type": "loss of water"
  },
  {
   "product": "C=CCCO.CCC(=N)F",
   "barrier": 3.23,
   "error": 0.09,
   "type": "retro-[2+2] cycloaddition"
  },
  {
   "product": "CCC1=C(CCO)CN1.F",
   "barrier": 3.61,
   "error": 0.03,
   "type": "loss of hydrogen fluoride"
  },
  {
   "product": "C=O.CC[C@@]1(F)NC[C@@H]1C",
   "barrier": 3.98,
   "error": 0.03,
   "type": "loss of formaldehyde"
  }
 ]
}

---

{
 "reactant": "C[C@@H](O)[C@@]1(S)CCN1N",
 "reactions_ev": [
  {
   "product": "CC(O)C(=S)CCNN",
   "barrier": 1.5,
   "error": 0.03
  },
  {
   "product": "CCN(N)C(=S)C(C)O",
   "barrier": 3.27,
   "error": 0.03
  },
  {
   "product": "C=CC1(S)CCN1N.O",
   "barrier": 3.39,
   "error": 0.03,
   "type": "loss of water"
  }
 ]
}

---

{
 "reactant": "CC=C=CC(F)(Cl)CC",
 "reactions_ev": [
  {
   "product": "CC#C/C=C(/F)CC.Cl",
   "barrier": 1.97,
   "error": 0.03,
   "type": "loss of hydrogen chloride"
  },
  {
   "product": "CC=C=C/C(F)=C\\C.Cl",
   "barrier": 2.14,
   "error": 0.03,
   "type": "loss of hydrogen chloride"
  },
  {
   "product": "CC=C=C=C(F)CC.Cl",
   "barrier": 2.5,
   "error": 0.03,
   "type": "loss of hydrogen chloride"
  },
  {
   "product": "CC=C=C/C(Cl)=C/C.F",
   "barrier": 2.67,
   "error": 0.03,
   "type": "loss of hydrogen fluoride"
  },
  {
   "product": "CC=C=C=C(Cl)CC.F",
   "barrier": 3.06,
   "error": 0.03,
   "type": "loss of hydrogen fluoride"
  }
 ]
}